Isomers, calculated energies in kJ/mol (gas phase, no zero-point energy; best shapes found; machine-learned potential, ±2 kJ/mol)

isomer,energy
C=C1CC(=O)NC1=N,0
CC1(C#N)CC(=O)N1,59
C=C(C)C(=N)N=C=O,62
CC12CC(=O)N1C2=N,234